Calculated relative energies of isomers, kcal/mol (electronic energies, gas phase; best shapes found; ±0.5 kcal/mol)

N#CC/C=C/CC=O  0.0
N#C/C=C\[C@H]1C[C@H]1O  13.6
[NH+]#CC/C=C/C=C\[O-]  61.5

CC(=S)N(O)CN  0.0
CNC(C)(S)N=O  22.5
CC1(S)NCN1O  23.6

CCC(=O)Br  0.0
CC(Br)C=O  11.4
C/C=C(/O)Br  20.2
OC1(Br)CC1  29.9

C[C@H]1[C@@H]2C[C@@H](Cl)C(C)(C)[C@H]12  0.0
C=CCCC(C)(C)C(=C)Cl  15.1
C=C(Cl)C(C)(C)/C(C)=C\C  17.3
C=C(Cl)C(C)(C)[C@H]1C[C@@H]1C  19.9